Calculated relative energies of isomers, kcal/mol (electronic energies, gas phase; best shapes found; ±0.8 kcal/mol)

CC[C@]1(C)S[C@@]1(F)OC  0.0
COC(F)(S)C1(C)CC1  9.0
COCC/C(C)=C(/F)S  11.4

---

FC(=S)[C@H]1C[C@@H]2[C@@H]3C[C@@]1(F)[C@@H]32  0.0
FC(=S)[C@H]1CC=C2CC[C@@]21F  3.5
FC(=S)[C@H]1C[C@@H](F)C2=C1CC2  5.4
F[C@]1(S)[C@H]2C=C3CC[C@]3(F)[C@H]21  23.3